Computed reactions, easiest found (electronic energies, gas phase; products apart)

reaction, barrier, reaction energy (kcal/mol)
C=C(O)/C(NC)=C(\O)N(C)O -> C=C(O)C(=N\C)/C(O)=N/C.O | 24 ± 2 | -25 ± 1